Calculated reactions, lowest barriers found (gas phase, no zero-point energy; reactants and products apart; machine-learned potential)

{"reactant": "C=CC=C.C=C[SiH2]Cl", "reactions_kcal_mol": [{"product": "Cl[SiH2]C1CC=CCC1", "barrier": 18, "reaction_energy": -43, "error": 1, "type": "[4+2] cycloaddition"}, {"product": "C=C[SiH](Cl)C/C=C\\C", "barrier": 31, "reaction_energy": -33, "error": 1, "type": "addition"}, {"product": "C=C[SiH](Cl)C/C=C/C", "barrier": 52, "reaction_energy": -33, "error": 1, "type": "addition"}]}


{"reactant": "CC(CF)N=O.CC1=C(O)C1F", "reactions_kcal_mol": [{"product": "C[C@H](CF)NO[C@@]1(C)C(=O)[C@@H]1F", "barrier": 20, "reaction_energy": -22, "error": 1, "type": "addition"}, {"product": "CC(=C\\F)/C(O)=[N+](\\[O-])C(C)CF", "barrier": 25, "reaction_energy": -58, "error": 2}]}


{"reactant": "FC(F)[SiH2]Cl.Oc1ccccc1", "reactions_kcal_mol": [{"product": "FC(F)[SiH](Cl)Oc1ccccc1.[H][H]", "barrier": 34, "reaction_energy": -20, "error": 1}, {"product": "O[C@@H]1C=C[C@@H]([Si@H](Cl)C(F)F)C=C1", "barrier": 42, "reaction_energy": 4, "error": 1, "type": "addition"}, {"product": "OC1=C[C@H]([Si@H](Cl)C(F)F)C=CC1", "barrier": 42, "reaction_energy": -1, "error": 1, "type": "addition"}, {"product": "OC1([SiH](Cl)C(F)F)C=CCC=C1", "barrier": 43, "reaction_energy": 7, "error": 1, "type": "addition"}, {"product": "OC1=C[C@H]([Si@@H](Cl)C(F)F)C=CC1", "barrier": 43, "reaction_energy": -1, "error": 1, "type": "addition"}, {"product": "OC1=CCC=C[C@H]1[Si@H](Cl)C(F)F", "barrier": 44, "reaction_energy": -1, "error": 1, "type": "addition"}, {"product": "OC1(C(F)(F)[SiH2]Cl)C=CCC=C1", "barrier": 70, "reaction_energy": 8, "error": 1, "type": "addition"}, {"product": "F.F[CH-][SiH](Cl)[OH+]c1ccccc1", "barrier": 73, "reaction_energy": 43, "error": 1}, {"product": "O[C@@H]1C=C[C@@H](C(F)(F)[SiH2]Cl)C=C1", "barrier": 78, "reaction_energy": 11, "error": 1, "type": "addition"}]}


{"reactant": "CC(=O)O[SiH2]Cl.c1ccoc1", "reactions_kcal_mol": [{"product": "C[C@]1(O[SiH2]Cl)O[C@H]2C=C[C@@H]1O2", "barrier": 35, "reaction_energy": 16, "error": 1, "type": "[4+2] cycloaddition"}, {"product": "CC(=O)O[Si@H](Cl)[C@H]1C=CCO1", "barrier": 37, "reaction_energy": -9, "error": 1, "type": "addition"}, {"product": "C=C(O[SiH2]Cl)OC1C=COC1", "barrier": 53, "reaction_energy": 27, "error": 1, "type": "addition"}, {"product": "C=C(O[SiH2]Cl)OC1CC=CO1", "barrier": 53, "reaction_energy": 21, "error": 1, "type": "addition"}, {"product": "O=C(CC1C=CCO1)O[SiH2]Cl", "barrier": 61, "reaction_energy": -2, "error": 1, "type": "addition"}, {"product": "CC(O)(O[SiH2]Cl)c1ccco1", "barrier": 76, "reaction_energy": -2, "error": 1, "type": "addition"}]}


{"reactant": "C[C@H]1O[C@@]2(C)C[C@@]12C", "reactions_kcal_mol": [{"product": "C/C=C(/C)CC(C)=O", "barrier": 43, "reaction_energy": -31, "error": 2}, {"product": "C=C[C@]1(C)C[C@]1(C)O", "barrier": 65, "reaction_energy": -8, "error": 1}, {"product": "CC1=C[C@@]1(C)[C@@H](C)O", "barrier": 66, "reaction_energy": 12, "error": 1}, {"product": "C=C1C[C@@]1(C)[C@@H](C)O", "barrier": 72, "reaction_energy": 0, "error": 1}]}


{"reactant": "C=C/C=C/OC.CN(C)[SiH2]Cl", "reactions_kcal_mol": [{"product": "COC/C=C\\C[SiH](Cl)N(C)C", "barrier": 32, "reaction_energy": -25, "error": 1, "type": "addition"}, {"product": "C/C=C\\[C@H](OC)[Si@H](Cl)N(C)C", "barrier": 35, "reaction_energy": -23, "error": 1, "type": "addition"}, {"product": "C=C[C@H](COC)[Si@@H](Cl)N(C)C", "barrier": 47, "reaction_energy": -24, "error": 1, "type": "addition"}, {"product": "CO/C=C/[C@H](C)[Si@H](Cl)N(C)C", "barrier": 52, "reaction_energy": -28, "error": 1, "type": "addition"}, {"product": "CO/C=C/[C@H](C)[Si@@H](Cl)N(C)C", "barrier": 53, "reaction_energy": -28, "error": 2, "type": "addition"}]}


{"reactant": "C=CC[SiH2]Cl.CNC", "reactions_kcal_mol": [{"product": "CC(C[SiH2]Cl)N(C)C", "barrier": 46, "reaction_energy": -24, "error": 1, "type": "addition"}, {"product": "C=CC[SiH2]CNC.Cl", "barrier": 64, "reaction_energy": 27, "error": 1}]}


{"reactant": "CC(=O)O.F[SiH2]Cl", "reactions_kcal_mol": [{"product": "CC(O)(Cl)O[SiH2]F", "barrier": 24, "reaction_energy": 4, "error": 1}, {"product": "CC(O)(F)O[SiH2]Cl", "barrier": 29, "reaction_energy": 10, "error": 1}, {"product": "CC(=O)Cl.O[SiH2]F", "barrier": 32, "reaction_energy": 8, "error": 1}, {"product": "CC=O.O[SiH](F)Cl", "barrier": 38, "reaction_energy": -22, "error": 1}, {"product": "CC(=O)O[SiH](F)Cl.[H][H]", "barrier": 44, "reaction_energy": -20, "error": 1}]}


{"reactant": "Br.N#Cc1ccc([SiH2]Cl)cc1", "reactions_kcal_mol": [{"product": "N=C(Br)c1ccc([SiH2]Cl)cc1", "barrier": 31, "reaction_energy": -6, "error": 1, "type": "addition"}, {"product": "N#C[C@@H]1C=C[C@](Br)([SiH2]Cl)C=C1", "barrier": 43, "reaction_energy": 18, "error": 1, "type": "addition"}, {"product": "N#CC1=CCC(Br)([SiH2]Cl)C=C1", "barrier": 45, "reaction_energy": 14, "error": 1, "type": "addition"}, {"product": "N#CC1=CC=C([SiH2]Cl)C(Br)C1", "barrier": 46, "reaction_energy": 10, "error": 1, "type": "addition"}, {"product": "N#CC1=CC=C([SiH2]Cl)CC1Br", "barrier": 48, "reaction_energy": 11, "error": 1, "type": "addition"}, {"product": "N#C[C@H]1C=CC([SiH2]Cl)=C[C@@H]1Br", "barrier": 53, "reaction_energy": 16, "error": 1, "type": "addition"}]}


{"reactant": "CN(C)C1CBCC1", "reactions_kcal_mol": [{"product": "C[N+](C)=C1C[BH2-]CC1", "barrier": 38, "reaction_energy": 16, "error": 1, "type": "hydrogen shift"}, {"product": "CC1CCBCN1C", "barrier": 51, "reaction_energy": -4, "error": 1}, {"product": "B=CCC(C)N(C)C", "barrier": 58, "reaction_energy": 43, "error": 1}, {"product": "C=BCC(C)N(C)C", "barrier": 67, "reaction_energy": 29, "error": 1}, {"product": "B1CC=CC1.CNC", "barrier": 71, "reaction_energy": 20, "error": 1, "type": "loss of dimethylamine"}]}


{"reactant": "C#[N+][O-].COc1ccc([SiH2]Cl)cc1", "reactions_kcal_mol": [{"product": "C=NO[SiH](Cl)c1ccc(OC)cc1", "barrier": 20, "reaction_energy": -62, "error": 1, "type": "addition"}, {"product": "COc1ccc([SiH2]O/N=C\\Cl)cc1", "barrier": 28, "reaction_energy": -23, "error": 1}, {"product": "CO[C@]12C=CC([SiH2]Cl)=C[C@H]1ON=C2", "barrier": 28, "reaction_energy": -8, "error": 1, "type": "[3+2] cycloaddition"}, {"product": "[CH]NO[SiH](Cl)c1ccc(OC)cc1", "barrier": 44, "reaction_energy": -23, "error": 1, "type": "addition"}, {"product": "CO[C@@]12C=C[C@@]([SiH2]Cl)(C=C1)[N+]([O-])=C2", "barrier": 44, "reaction_energy": 13, "error": 1, "type": "[4+2] cycloaddition"}, {"product": "CO[C@@H]1C=C[C@](C#[N+][O-])([SiH2]Cl)C=C1", "barrier": 53, "reaction_energy": 15, "error": 1, "type": "addition"}]}


{"reactant": "CCC1=C[C@]2(SCl)SO[C@]12S", "reactions_kcal_mol": [{"product": "CC/C(=C/C(=S)SCl)C(=O)S", "barrier": 20, "reaction_energy": -43, "error": 1}, {"product": "CCC1=C[C-]2[S+](Cl)SOC12S", "barrier": 29, "reaction_energy": 14, "error": 1, "type": "[1,2] shift of a group"}, {"product": "CCC1=C([S-])OSC([SH+]Cl)=C1", "barrier": 44, "reaction_energy": -4, "error": 1}, {"product": "CCC1C=C(SCl)SOC1=S", "barrier": 58, "reaction_energy": -28, "error": 1}]}